Calculated reactions (electronic energies, gas phase; relative to the pair in contact; products in contact; machine-learned potential, ±0.8 kcal/mol)

C=C[CH2:1]c1ccccn1.C[O-:2]>>C=C/[CH:1]=C1\C=CC=C[N-]1.C[OH:2]
broken C1-H3; formed H3-O2
activation energy 8.1 kcal/mol, reaction energy -10.8 kcal/mol

C=CCc1c[cH:1]ccn1.C[O-:2]>>C=CCc1c[c-:1]ccn1.C[OH:2]
broken C1-H3; formed H3-O2
activation energy 9.1 kcal/mol, reaction energy 8.7 kcal/mol

C=CCc1cc[cH:1]cn1.C[O-:2]>>C=CCC1=CC=[C:1]=C[N-]1.C[OH:2]
broken C1-H3; formed H3-O2
activation energy 10.9 kcal/mol, reaction energy 10.4 kcal/mol

C(Cc1ccccn1)=[CH2:1].C[O-:2]>>C[O:2][CH2:1][CH-]Cc1ccccn1
formed C1-O2
activation energy 25.3 kcal/mol, reaction energy 19.6 kcal/mol

---

C[O-:2].c1c[cH:1]ccn1>>C[OH:2].c1c[c-:1]ccn1
broken C1-H3; formed H3-O2
activation energy 5.4 kcal/mol, reaction energy 5.1 kcal/mol